Computed activation energies (gas phase, no zero-point energy; closed-shell steps only)

{"reactant": "C/C(N=N)=C1\\CN1", "reactions_kcal_mol": [{"product": "C/C(=N/N)C1=NC1", "barrier": 15.6, "error": 0.5, "type": "[1,5] hydrogen shift"}]}

* * *

{"reactant": "C[C@H](S)[C@](C)(N)CO", "reactions_kcal_mol": [{"product": "CC(N)CO.CC=S", "barrier": 74.1, "error": 0.6}, {"product": "CC(=N)CO.CCS", "barrier": 98.3, "error": 0.6}]}

* * *

{"reactant": "C=CC1(C)[C@H](C)[C@H]1C", "reactions_kcal_mol": [{"product": "C=CC(C)/C(C)=C\\C", "barrier": 35.4, "error": 0.3}, {"product": "C/C=C(C)\\C(C)=C\\C", "barrier": 61.6, "error": 2.0}, {"product": "C=CC(=C)C(C)CC", "barrier": 63.8, "error": 2.0}, {"product": "C=C/C(C)=C\\C(C)C", "barrier": 80.8, "error": 2.1}, {"product": "C[C@@H]1[C@H]2CCC[C@@]12C", "barrier": 104.4, "error": 0.5}]}

* * *

{"reactant": "CC#CCC(C)([O-])O", "reactions_kcal_mol": [{"product": "C=C=CC.CC(=O)[O-]", "barrier": 18.5, "error": 0.3}, {"product": "CC1=[C-]CC(C)(O)O1", "barrier": 18.6, "error": 0.3, "type": "ring closure (ring of 5)"}, {"product": "C=C=[C-]C.CC(=O)O", "barrier": 21.1, "error": 0.3, "type": "dissociation"}, {"product": "[CH2-]C#CCC(C)(O)O", "barrier": 30.7, "error": 0.4, "type": "[1,6] hydrogen shift"}, {"product": "C[C-]=C=CC(C)(O)O", "barrier": 37.8, "error": 0.3, "type": "[1,3] hydrogen shift"}, {"product": "[CH2-]C(O)(O)CC#CC", "barrier": 47.6, "error": 0.3, "type": "[1,3] hydrogen shift"}]}